Isomers by computed energy, kJ/mol (electronic energies, gas phase; best shapes found)

isomer,energy
C=C(P)C(=C)CO,0
OCC1CCC1=P,15 ± 2
CCC(=C=P)CO,21 ± 2
OCC1=C(P)CC1,25 ± 2

isomer,energy
O=C(CF)CC1CCN1,0
O/C(=C\C1CCN1)CF,14 ± 3
O[C@@]1(CF)C[C@@H]2CCN21,74 ± 3

isomer,energy
CC1=NNCN1SCN,0
NCCC1=[N+]([S-])CNN1,17 ± 3
C=C1NNCN1SCN,50 ± 3

isomer,energy
C=C[BH-](C#[O+])CO,0
O=C1CCB1CO,60 ± 2
O=CC/C=B/CO,124 ± 2

isomer,energy
CC1CCC/C(=C/N)C1,0
C[C@@H]1CC(=CN)C[C@H]1C,13 ± 3
C=C1C[C@@H](C)[C@H](C)[C@H]1N,26 ± 3
C=C1CNCCC(C)C1,60 ± 3
C=C(CN)CC/C=C/C,108 ± 3
C=CC(C)CC(=C)CN,114 ± 3

isomer,energy
C=C/C(C)=C\CN(C)N,0
CC#CCCCN(C)N,48 ± 3
C/C=C1\CC1CN(C)N,78 ± 3

isomer,energy
COC[C@@H]1C[C@H](Br)C(=N)S1,0
C=C(Br)C(=N)SCCOC,90 ± 3
COCCSC1=NC1(C)Br,154 ± 3
COC/C=[S+]\C([NH-])=C(/C)Br,279 ± 9

isomer,energy
C=CN=C,0
C1=NCC1,23 ± 1
[CH]/N=C\C,113 ± 1

isomer,energy
CC(=N)C(C)Cl,0
C/C(N)=C(/C)Cl,13 ± 2
C=C([NH3+])[C-](C)Cl,272 ± 2

isomer,energy
C=C=C(Cl)CC(=C)C,0
C=C(C)CCC#CCl,29 ± 2
CC1(C)CC1C#CCl,45 ± 2